Calculated relative energies of isomers, kcal/mol (electronic energies, gas phase; best shapes found; machine-learned potential, ±0.7 kcal/mol)

| isomer | energy |
|---|---|
| CNC(N)C=C=C(C)C=O | 0.0 |
| CN[C@H]1C=C=C(C)[C@@H](O)N1 | 23.7 |
| C[NH2+][C@H]1C#C[C-](C)[C@@H](O)N1 | 84.7 |

| isomer | energy |
|---|---|
| CC[C@@H](C)[C@H](Cl)CC(C)=O | 0.0 |
| C[C@@H]1[C@@H](C)O[C@H](C)C[C@H]1Cl | 0.2 |
| C/C=C/[C@@H](Cl)[C@H](C)[C@@H](C)O | 14.6 |
| C=C[C@@H](C)[C@H](Cl)C[C@@H](C)O | 17.9 |
| C=CC[C@@H](Cl)[C@H](C)[C@@H](C)O | 19.6 |